Calculated reactions, lowest barriers found (electronic energies, gas phase; products apart; closed-shell steps only)

C=CNSN(CO)N=C

| product | barrier (kcal/mol) | reaction energy (kcal/mol) |
|---|---|---|
| CN1CC=NSN1CO | 40.2 ± 0.7 | -5.0 ± 0.6 |
| OCN1NCCC=NS1 | 50.3 ± 0.6 | -7.6 ± 0.6 |
| C=CNS/N=N/C.C=O | 50.8 ± 0.6 | 19.1 ± 0.6 |
| C=CNSNN=C.C=O | 55.6 ± 0.7 | 20.8 ± 0.6 |
| C=NN(CO)S/N=C/C | 68.7 ± 0.6 | -3.1 ± 0.6 |
| C=NN1COCCNS1 | 69.9 ± 0.6 | -4.5 ± 0.6 |

CC1(N)NP1

| product | barrier (kcal/mol) | reaction energy (kcal/mol) |
|---|---|---|
| C/C(N)=[NH+]\[PH-] | 17.5 ± 0.4 | 6.3 ± 0.4 |
| C/C(N)=[NH+]/[PH-] | 20.6 ± 0.3 | 1.4 ± 0.4 |
| CC(=N)PN | 31.3 ± 0.3 | -15.9 ± 0.4 |
| CC1([NH3+])N[P-]1 | 46.0 ± 0.4 | 40.2 ± 0.3 |
| CPC(=N)N | 66.7 ± 2.0 | -14.7 ± 0.4 |

C/C=C1\CC(SCBr)CS1

| product | barrier (kcal/mol) | reaction energy (kcal/mol) |
|---|---|---|
| C=CCC(=S)C(C)SCBr | 75.5 ± 2.1 | 17.5 ± 0.7 |
| C=C(C/C(S)=C\C)SCBr | 75.6 ± 2.1 | 20.4 ± 0.7 |
| C/C=C1\[CH-]C(SCBr)C[SH+]1 | 80.2 ± 0.7 | 66.8 ± 0.7 |

C[C@H]1O[C@]12CC=CC=N2

| product | barrier (kcal/mol) | reaction energy (kcal/mol) |
|---|---|---|
| CC(=O)C1CC=CC=N1 | 46.6 ± 2.2 | -20.4 ± 0.6 |